Reactions found by calculation (gas phase, no zero-point energy; products apart; closed-shell steps only; machine-learned potential)

reactant: CC(F)[N:1]([OH:2])[CH2:3]CCO
product: CC(F)/[N:1]=[CH:3]/CCO.[OH2:2]
bonds: broken N1-O2, C3-H4; formed O2-H4
barrier: 259 ± 3 kJ/mol
reaction energy: -112 ± 3 kJ/mol

reactant: C[CH:1](F)[N:2](CCCO)[OH:3]
product: C/[C:1](F)=[N:2]/CCCO.[OH2:3]
bonds: broken C1-H4, N2-O3; formed O3-H4
barrier: 259 ± 3 kJ/mol
reaction energy: -137 ± 3 kJ/mol

reactant: CC(F)N(O)C[CH2:1][CH2:2][OH:3]
product: CC(F)N(O)C[CH:1]=[CH2:2].[OH2:3]
bonds: broken C1-H4, C2-O3; formed O3-H4
barrier: 310 ± 3 kJ/mol
reaction energy: 51 ± 3 kJ/mol

reactant: CC(F)N(O)C[CH2:1][CH2:2][OH:3]
product: CC(F)N(O)C[CH3:1].[CH2:2]=[O:3]
bonds: broken C1-C2, O3-H4; formed C1-H4
barrier: 389 ± 3 kJ/mol
reaction energy: 69 ± 3 kJ/mol

reactant: CC1(Cl)CCC[N:2]=C1C=[CH2:1]
product: CC1(Cl)CCC[N:2]2C1=C[CH2:1]2
bonds: formed C1-N2
barrier: 194 ± 3 kJ/mol
reaction energy: 71 ± 3 kJ/mol

reactant: C=CC1=NCCC[C:1]1([CH3:2])[Cl:3]
product: C=CC1=NCCC[C:1]1=[CH2:2].[ClH:3]
bonds: broken C1-Cl3, C2-H4; formed Cl3-H4
barrier: 208 ± 3 kJ/mol
reaction energy: 76 ± 3 kJ/mol

reactant: C=CC1=NCC[CH2:1][C:2]1(C)[Cl:3]
product: C=CC1=NCC[CH:1]=[C:2]1C.[ClH:3]
bonds: broken C1-H4, C2-Cl3; formed Cl3-H4
barrier: 221 ± 3 kJ/mol
reaction energy: 68 ± 3 kJ/mol

reactant: C=[CH:1]C1=[N:2]CCCC1(C)Cl
product: C=[C:1]=C1C(C)(Cl)CCC[NH:2]1
bonds: broken C1-H3; formed N2-H3
barrier: 282 ± 3 kJ/mol
reaction energy: 72 ± 3 kJ/mol

reactant: Cl[C:3]1([CH3:4])CCCN=[C:2]1C=[CH2:1]
product: Cl[C:3](CCCN=[C:2]=C[CH3:1])=[CH2:4]
bonds: broken C2-C3, C4-H5; formed C1-H5
barrier: 322 ± 3 kJ/mol
reaction energy: 123 ± 3 kJ/mol

reactant: C=CC1=N[CH2:1]C[CH2:2][C:3]1(C)Cl
product: C=CC(/N=[CH:1]\C[CH3:2])=[C:3](/C)Cl
bonds: broken C1-H4, C2-C3; formed C2-H4
barrier: 494 ± 3 kJ/mol
reaction energy: 74 ± 3 kJ/mol

reactant: C=[C:1]=C1C[SiH2][C:2](O)=C(OC)N1
product: C=[C:1]1[C-]2C[SiH2][C:2]1(O)C(OC)=[NH+]2
bonds: formed C1-C2
barrier: 228 ± 3 kJ/mol
reaction energy: 143 ± 3 kJ/mol

reactant: C=C=C1C[SiH2]C(O)=C([O:1]C)[NH:2]1
product: C=C=C1C[SiH2]C(O)=C([OH+:1]C)[N-:2]1
bonds: broken N2-H3; formed O1-H3
barrier: 246 ± 3 kJ/mol
reaction energy: 218 ± 3 kJ/mol

reactant: C1ONC[N:2]([Br:3])C1=[S:1]
product: C1ONC[N:2]=C1[S:1][Br:3]
bonds: broken N2-Br3; formed S1-Br3
barrier: 102 ± 9 kJ/mol
reaction energy: -60 ± 2 kJ/mol

reactant: S=[C:1]1[CH2:2]ONC[N:3]1[Br:4]
product: S=[C:1]([N:3]1CNO[CH2:2]1)[Br:4]
bonds: broken C1-C2, N3-Br4; formed C1-Br4, C2-N3
barrier: 237 ± 9 kJ/mol
reaction energy: -76 ± 2 kJ/mol

reactant: S=C1N(Br)C[NH:3][O:2][CH2:1]1
product: S=C(N(Br)C[NH2:3])[CH:1]=[O:2]
bonds: broken C1-H4, O2-N3; formed N3-H4
barrier: 245 ± 9 kJ/mol
reaction energy: -140 ± 2 kJ/mol

reactant: BrN1CNO[CH2:2]C1=[S:1]
product: BrN1CNO[CH:2]=C1[SH:1]
bonds: broken C2-H3; formed S1-H3
barrier: 246 ± 2 kJ/mol
reaction energy: 34 ± 2 kJ/mol

reactant: S=C1C[O:1][NH:2][CH2:3]N1Br
product: S=C1C[O:1][CH:3]([NH2:2])N1Br
bonds: broken O1-N2, C3-H4; formed O1-C3, N2-H4
barrier: 307 ± 2 kJ/mol
reaction energy: -175 ± 2 kJ/mol